Computed reactions, easiest found (electronic energies, gas phase; reactants and products apart)

# O=C(Cl)C1=NC2CN=C1O2
- C=Nc1ocnc1C(=O)Cl: barrier 15.3 ± 0.7 kcal/mol   ΔE -74.2 ± 0.7 kcal/mol
- O=C(Cl)C12N=CCN1C2=O: barrier 30.2 ± 0.7 kcal/mol   ΔE -48.4 ± 0.7 kcal/mol
- O=C(Cl)C1=C2N=CC(N1)O2: barrier 54.8 ± 0.7 kcal/mol   ΔE 4.3 ± 2.1 kcal/mol

---

# C=CN(C)C.NC(=O)/C=C/CCl
- CN(C)[C@@H]1C[C@@H](CCl)C=C(N)O1: barrier 19.9 ± 0.8 kcal/mol   ΔE -12.9 ± 0.8 kcal/mol
- C[C@@H]([C@H](/C=C\Cl)C(N)=O)N(C)C: barrier 26.6 ± 0.9 kcal/mol   ΔE -17.6 ± 0.8 kcal/mol
- CN(C)[C@@H]1COC(N)=C[C@H]1CCl: barrier 38.9 ± 0.8 kcal/mol   ΔE -8.3 ± 0.8 kcal/mol

---

# C=COC.ClC/C=C/c1ccc(Cl)cc1
- CO[C@@H](C)[C@@H](/C=C\Cl)c1ccc(Cl)cc1: barrier 35.6 ± 1.1 kcal/mol   ΔE -20.0 ± 1.1 kcal/mol
- CO[C@@H]1C[C@]2(Cl)C=C[C@@]1(/C=C/CCl)C=C2: barrier 39.2 ± 1.1 kcal/mol   ΔE 6.3 ± 1.1 kcal/mol

---

# C#N.N#CC/C=C\CCl
- N#CCC(C=N)/C=C/Cl: barrier 37.1 ± 0.6 kcal/mol   ΔE -11.1 ± 0.6 kcal/mol
- N#CCC(C=N)/C=C\Cl: barrier 38.1 ± 0.6 kcal/mol   ΔE -11.4 ± 0.6 kcal/mol

---

# C[C@@H]1[C@H](F)O[C@@]1(C)Cl
- C=C1O[C@@H](F)[C@H]1C.Cl: barrier 39.8 ± 0.6 kcal/mol   ΔE 21.5 ± 0.6 kcal/mol
- CC1=C(C)C(F)O1.Cl: barrier 42.8 ± 0.6 kcal/mol   ΔE 26.6 ± 0.6 kcal/mol
- C/C=C(\C)Cl.O=CF: barrier 54.3 ± 0.6 kcal/mol   ΔE 4.6 ± 0.6 kcal/mol
- CC(=O)[C@H](C)[C@@H](F)Cl: barrier 54.7 ± 0.6 kcal/mol   ΔE -11.0 ± 0.6 kcal/mol
- C/C=C\F.CC(=O)Cl: barrier 63.7 ± 0.6 kcal/mol   ΔE 8.0 ± 0.6 kcal/mol

---

# O=C1CC=C1F
- C=CC(F)=C=O: barrier 32.6 ± 0.4 kcal/mol   ΔE 10.0 ± 0.4 kcal/mol
- O=C=C/C=C/F: barrier 79.9 ± 0.5 kcal/mol   ΔE -1.9 ± 0.4 kcal/mol
- FC1=C[C@@H]2O[C@H]12: barrier 87.2 ± 2.0 kcal/mol   ΔE 45.6 ± 0.4 kcal/mol
- OC1=CC=C1F: barrier 96.9 ± 0.4 kcal/mol   ΔE 50.4 ± 0.4 kcal/mol